Isomers, calculated energies in kJ/mol (electronic energies, gas phase; best shapes found; machine-learned potential, ±3 kJ/mol)

| isomer | energy |
|---|---|
| C/N=C1/CC(C)COC1=O | 0 |
| C/N=C(\C=O)CC(C)C=O | 81 |
| C=NC(=C=O)CC(C)CO | 135 |
| CC1CON(C)C(=C=O)C1 | 230 |
| C=CCON(C)C(=C)C=O | 294 |
| C=NOCC(C)CC#CO | 365 |